Computed reactions and their energies (gas phase, no zero-point energy; relative to separate molecules; products apart, ions in contact; from a machine-learned potential)

# C=C(O)C1C=C(SS)C1

| product | reaction energy (kcal/mol) | kind |
|---|---|---|
| C=C(O)/C=C/C(=C)SS | -10.8 ± 0.6 | ring opening |
| C=C=O.SSC1C=CC1 | 20.4 ± 0.6 | loss of ketene |
| C=C(O)C1CC(=S=S)C1 | 1.0 ± 0.6 | [1,4] hydrogen shift |
| CC(=O)C1C=C(SS)C1 | -10.3 ± 0.6 | [1,3] hydrogen shift |
| C=C([O-])C1CC(=[S+]S)C1 | 46.5 ± 2.1 | [1,4] hydrogen shift |
| O[C@@H]1C[C@H]2C(SS)=C[C@@H]12 | 10.4 ± 0.6 |  |

---

# NNC(Br)CCO

| product | reaction energy (kcal/mol) | kind |
|---|---|---|
| N/[NH+]=C/CCO.[Br-] | 6.1 ± 0.6 | dissociation |
| Br.NN/C=C\CO | 24.8 ± 0.5 | loss of hydrogen bromide |
| C=CC(Br)NN.O | 13.9 ± 0.5 | loss of water |
| C=O.CC(Br)NN | 18.3 ± 0.5 | loss of formaldehyde |

---

# PCC(Br)Br.S=NC1COC1

| product | reaction energy (kcal/mol) | kind |
|---|---|---|
| BrC(Br)CPSNC1COC1 | -46.8 ± 2.1 | addition |

---

# C=CC(=C)CSC

| product | reaction energy (kcal/mol) | kind |
|---|---|---|
| C=CC(=C)C.C=S | 24.9 ± 0.5 |  |
| CSCC1=CCC1 | 8.9 ± 0.5 | ring closure (ring of 4) |

---

# C=CN(C)OC.CSC1=CNC1

| product | reaction energy (kcal/mol) | kind |
|---|---|---|
| CS[C@@]12CC=[N+](C)[C@@H]1NC2.C[O-] | -26.0 ± 0.9 |  |
| CON(C)CCC1(SC)C=NC1 | -30.8 ± 0.8 | addition |
| CON(C)[C@@H](C)[C@H]1NC=C1SC | -27.1 ± 0.8 | addition |